Calculated reactions, lowest barriers found (gas phase, no zero-point energy; products apart; closed-shell steps only; from a machine-learned potential, ±0.03 eV)

CC(=O)[C@]1(C)NC[C@@]1(C)C#N

| product | reaction energy (eV) | barrier (eV) | kind |
|---|---|---|---|
| C=C=O.C[C@H]1NC[C@@]1(C)C#N | +1.29 | 3.86 | loss of ketene |


C=CCC(C#CN)(CC)CC

| product | reaction energy (eV) | barrier (eV) | kind |
|---|---|---|---|
| C=CCC(C=C=N)(CC)CC | -0.47 | 3.22 |  |


CSN/C=C/NNCF

| product | reaction energy (eV) | barrier (eV) | kind |
|---|---|---|---|
| CSNCC=N.N=CF | -0.44 | 1.87 |  |
| C=S.N=CCNNCF | +0.72 | 1.93 |  |
| C=NN/C=C/NSC.F | +0.41 | 2.08 | loss of hydrogen fluoride |
| CSNC/C=N/NCF | -0.35 | 2.51 | [1,3] hydrogen shift |